Calculated relative energies of isomers, kJ/mol (gas phase, electronic energies; best shapes found; from a machine-learned potential, ±1.9 kJ/mol)

isomer,energy
CO[C@H]1[C@@H]2[C@@H](c3ccco3)[C@H]12,0
COCC1C=C1c1ccco1,16
CO[C@@H]1[C@H]2/C(=C/C=C\C=O)[C@@H]12,79
C=C=CC(=O)[C@@H]1[C@H]2[C@H](OC)[C@@H]12,111

isomer,energy
COC/C=C/C=C/C(=O)O,0
CO[C@@H]1C[C@@H]2[C@@H](C(=O)O)[C@@H]21,51
COC[C@@H]1[C@@H]2[C@@H](C(=O)O)[C@H]12,125